Calculated reactions, lowest barriers found (electronic energies, gas phase; reactants and products apart; closed-shell steps only)

Start: C=O.Nc1ccccc1
* N=C1C=CC=CC1CO, reaction energy 5 ± 1 kcal/mol, barrier 25 ± 1 kcal/mol
* NC1=C[C@H]2C=C[C@@H]1CO2, reaction energy 17 ± 1 kcal/mol, barrier 35 ± 1 kcal/mol
* N[C@@]12C=C[C@@H](C=C1)OC2, reaction energy 22 ± 1 kcal/mol, barrier 39 ± 1 kcal/mol
* NC1(C=O)C=CCC=C1, reaction energy 7 ± 1 kcal/mol, barrier 54 ± 1 kcal/mol
* NC1=CCC=CC1C=O, reaction energy 4 ± 1 kcal/mol, barrier 54 ± 1 kcal/mol
* COC1C=CC=CC1=N, reaction energy 20 ± 1 kcal/mol, barrier 58 ± 1 kcal/mol
* NC1=CCC(C=O)C=C1, reaction energy 5 ± 1 kcal/mol, barrier 64 ± 1 kcal/mol
* NC1(C=O)C=CC=CC1, reaction energy 7 ± 1 kcal/mol, barrier 71 ± 1 kcal/mol

---

Start: CC1=C(N)C2CCN1C2
* CC(=C=N)N1CCCC1, reaction energy 16 ± 1 kcal/mol, barrier 101 ± 1 kcal/mol

---

Start: C=C=C(OC#N)C(C)O
* CC(O)C#CCN=C=O, reaction energy -25 ± 1 kcal/mol, barrier 21 ± 1 kcal/mol
* CC#COC#N.CC=O, reaction energy 29 ± 1 kcal/mol, barrier 55 ± 1 kcal/mol
* C=C=C1OC(=N)OC1C, reaction energy -23 ± 1 kcal/mol, barrier 55 ± 1 kcal/mol
* C=CO.CC#COC#N, reaction energy 38 ± 1 kcal/mol, barrier 68 ± 1 kcal/mol
* C=C=C(C=C)OC#N.O, reaction energy 11 ± 1 kcal/mol, barrier 71 ± 1 kcal/mol

---

Start: CP(Cl)CCCC(C)(O)S
* CC(=S)CCCP(C)Cl.O, reaction energy 11 ± 1 kcal/mol, barrier 40 ± 1 kcal/mol
* CC(=O)CCCP(C)Cl.S, reaction energy 7 ± 1 kcal/mol, barrier 45 ± 1 kcal/mol
* C/P=C/CCC(C)(O)S.Cl, reaction energy 40 ± 1 kcal/mol, barrier 63 ± 1 kcal/mol
* C=PCCCC(C)(O)S.Cl, reaction energy 43 ± 1 kcal/mol, barrier 66 ± 1 kcal/mol
* C/C(S)=C\CCP(C)Cl.O, reaction energy 15 ± 1 kcal/mol, barrier 71 ± 1 kcal/mol
* CC(O)=S.CCCP(C)Cl, reaction energy 7 ± 1 kcal/mol, barrier 73 ± 1 kcal/mol
* CCCC(C)(S)OP(C)Cl, reaction energy -11 ± 1 kcal/mol, barrier 73 ± 1 kcal/mol
* C.CP(Cl)CCCC(=O)S, reaction energy 4 ± 1 kcal/mol, barrier 87 ± 1 kcal/mol
* C.CP(Cl)CCCC(O)=S, reaction energy 5 ± 1 kcal/mol, barrier 89 ± 2 kcal/mol